Computed reactions, easiest found (gas phase, no zero-point energy; reactants and products apart; closed-shell steps only)

From NC1(NO)CC1.S=C(Cl)C1C=C1
→ Cl.NC1(NOC(=S)C2C=C2)CC1: barrier 1.61 ± 0.04 eV   reaction energy -0.35 ± 0.04 eV

---

From C/N=C/C(C)=C(\C)SC
→ C.C=C(/C=N/C)C(C)=S: barrier 2.92 ± 0.03 eV   reaction energy +0.64 ± 0.03 eV

---

From OCC1C=CC1
→ C=C/C=C/CO: barrier 1.51 ± 0.01 eV   reaction energy -0.48 ± 0.01 eV
→ C=C/C=C\CO: barrier 1.58 ± 0.02 eV   reaction energy -0.41 ± 0.01 eV
→ C1=CCC1.C=O: barrier 2.11 ± 0.01 eV   reaction energy +0.89 ± 0.01 eV
→ C1C[C@H]2OC[C@@H]12: barrier 3.03 ± 0.01 eV   reaction energy +0.30 ± 0.01 eV
→ O[C@H]1[C@@H]2CC[C@H]12: barrier 3.07 ± 0.01 eV   reaction energy +0.25 ± 0.01 eV
→ C1O[C@@H]2C[C@H]1C2: barrier 3.13 ± 0.01 eV   reaction energy -0.21 ± 0.01 eV
→ C=C1C=CC1.O: barrier 3.19 ± 0.01 eV   reaction energy +0.44 ± 0.01 eV
→ OC1CC=CC1: barrier 3.89 ± 0.01 eV   reaction energy -1.17 ± 0.01 eV

---

From Cc1n[nH]cc1Cl
→ Cc1[nH]ncc1Cl: barrier 2.15 ± 0.02 eV   reaction energy +0.01 ± 0.02 eV
→ CC1=C(Cl)CN=N1: barrier 2.35 ± 0.02 eV   reaction energy +1.08 ± 0.02 eV
→ CC1=N[NH2+][C-]=C1Cl: barrier 3.75 ± 0.02 eV   reaction energy +2.86 ± 0.02 eV
→ C=C1NNC=C1Cl: barrier 3.77 ± 0.02 eV   reaction energy +1.47 ± 0.02 eV

---

From O=C1CNSN1
→ OC1=NSNC1: barrier 2.09 ± 0.02 eV   reaction energy +0.14 ± 0.02 eV
→ NC(=O)CN=S: barrier 2.78 ± 0.02 eV   reaction energy +0.46 ± 0.09 eV
→ OC1=CNSN1: barrier 3.48 ± 0.02 eV   reaction energy +0.97 ± 0.02 eV
→ N=S=NCC=O: barrier 3.68 ± 0.02 eV   reaction energy +1.25 ± 0.02 eV

---

From COC1C=C(c2ccc(Cl)cc2)C1
→ C=C(/C=C/OC)c1ccc(Cl)cc1: barrier 1.14 ± 0.04 eV   reaction energy -0.39 ± 0.04 eV
→ CO[C@@H]1[C@H]2[C@H](c3ccc(Cl)cc3)[C@@H]12: barrier 4.01 ± 0.10 eV   reaction energy +1.02 ± 0.04 eV